Calculated reactions, lowest barriers found (gas phase, electronic energies; reactants and products apart; machine-learned potential)

Reactions of CC(=N)C(/C=C(/C)Cl)=C/O

| product | reaction energy (kcal/mol) | barrier (kcal/mol) | kind |
|---|---|---|---|
| CC(=N)/C(C=O)=C/C(C)Cl | 0.2 ± 0.7 | 37.3 ± 0.7 | [1,5] hydrogen shift |
| CC1=C(/C=C(/C)Cl)C(O)N1 | 16.1 ± 0.7 | 45.9 ± 0.7 | ring closure (ring of 4) |
| CC1=NC(C)(Cl)C/C1=C\O | -15.9 ± 0.7 | 92.4 ± 0.7 |  |
| C.C/C(Cl)=C/C(C#N)=C\O | 6.9 ± 0.7 | 106.8 ± 0.7 | loss of methane |

Reactions of C=CC1=NON1C.NC1=COC1O

| product | reaction energy (kcal/mol) | barrier (kcal/mol) | kind |
|---|---|---|---|
| CN1ON=C1CCNC1=COC1O | -18.0 ± 0.9 | 38.6 ± 0.9 | addition |

Reactions of FC(F)=C(Cl)C#CS

| product | reaction energy (kcal/mol) | barrier (kcal/mol) | kind |
|---|---|---|---|
| FC(F)=C(Cl)C=C=S | -14.4 ± 0.6 | 42.8 ± 0.6 |  |
| Cl.FC(F)=C=C=C=S | 24.8 ± 2.1 | 60.6 ± 0.6 | loss of hydrogen chloride |

Reactions of C[C@@]1(ON)O[C@]1(C)O

| product | reaction energy (kcal/mol) | barrier (kcal/mol) | kind |
|---|---|---|---|
| CC(=O)C(C)(O)ON | -19.2 ± 0.6 | 15.7 ± 0.6 |  |